Calculated reaction energies (gas phase, electronic energies; products apart; machine-learned potential)

reaction, reaction energy (kJ/mol)
O=C1C[C@@H]2C[C@@H]2P1Cl -> C=CC/C=P\Cl.[C-]#[O+] | +68 ± 2
O=C1C[C@@H]2C[C@@H]2P1Cl -> O=C1CC=CCP1Cl | -26 ± 2
O=C1C[C@@H]2C[C@@H]2P1Cl -> O=C=C[C@@H]1C[C@@H]1PCl | +100 ± 2
O=C1C[C@@H]2C[C@@H]2P1Cl -> OC1=C[C@@H]2C[C@@H]2P1Cl | +29 ± 2
O=C1C[C@@H]2C[C@@H]2P1Cl -> O/C(CC1C=C1)=P/Cl | +234 ± 2
O=C1C[C@@H]2C[C@@H]2P1Cl -> C=C(O)P(Cl)C1C=C1 | +222 ± 2
COCOC(=C=N)CS -> COCOC1(C=N)CS1 | -64 ± 3
COCOC(=C=N)CS -> COCOC(=C=[NH2+])C[S-] | +119 ± 3
COCOC(=C=N)CS -> C=C(C#N)OCOC.S | -38 ± 3
COCOC(=C=N)CS -> C=C(OCOC)C(=N)S | -84 ± 3
COCOC(=C=N)CS -> COC=O.NC#CCS | -20 ± 3
COCOC(=C=N)CS -> COCOC(C#[NH+])C[S-] | +157 ± 9
COCOC(=C=N)CS -> COCOC1(CS)C=N1 | +30 ± 3